Reactions found by calculation (gas phase, electronic energies; reactants and products apart; closed-shell steps only; from a machine-learned potential)

CSC[CH:3]1CC[C:2]1=[CH2:1]>>CSC[CH2:3]CC[C:2]#[CH:1]
broken C1–H4, C2–C3; formed C3–H4
Ea = 328 ± 9 kJ/mol; reaction energy 33 ± 2 kJ/mol

C=[C:1]1CC[CH:2]1[CH2:3][S:4]C>>C=[C:1]1CC[CH:2]([S:4]C)[CH2:3]1
broken C1–C2, C3–S4; formed C1–C3, C2–S4
Ea = 345 ± 3 kJ/mol; reaction energy -89 ± 2 kJ/mol

C/[CH:1]=N/[CH:2](C)[O:3][CH2:4]CF>>C[CH2:1]/N=[CH:2]/C.FC[CH:4]=[O:3]
broken C2–O3, C4–H5; formed C1–H5
Ea = 190 ± 3 kJ/mol; reaction energy 55 ± 3 kJ/mol

C/C=N/C(C)O[CH2:1][CH2:2][F:3]>>C/C=N/C(C)O[CH:1]=[CH2:2].[FH:3]
broken C1–H4, C2–F3; formed F3–H4
Ea = 280 ± 3 kJ/mol; reaction energy 39 ± 3 kJ/mol

C[CH:2](/N=C/[CH3:1])[O:3]CCF>>C/[CH:2]=N/C=[CH2:1].FCC[OH:3]
broken C1–H4, C2–O3; formed O3–H4
Ea = 310 ± 3 kJ/mol; reaction energy 77 ± 3 kJ/mol

C/[CH:1]=N/[CH:2](C)[O:3][CH2:4][CH2:5]F>>C[CH:1](/N=[CH:2]/C)[CH2:5]F.[O:3]=[CH2:4]
broken C2–O3, C4–C5; formed C1–C5
Ea = 365 ± 3 kJ/mol; reaction energy 59 ± 3 kJ/mol

C/C=N/[CH:1](C)[O:2][CH2:3]CF>>C/C=N/[C:1](C)=[O:2].FC[CH3:3]
broken C1–H4, O2–C3; formed C3–H4
Ea = 433 ± 3 kJ/mol; reaction energy -24 ± 3 kJ/mol

P[C:2]1([OH:1])CC[S:3]1>>P[C:2](CC[SH:3])=[O:1]
broken O1–H4, C2–S3; formed S3–H4
Ea = 156 ± 2 kJ/mol; reaction energy -38 ± 2 kJ/mol

O[C:1]1([PH2:2])CC[S:3]1>>O[C:1](CC[SH:3])=[PH:2]
broken C1–S3, P2–H4; formed S3–H4
Ea = 175 ± 2 kJ/mol; reaction energy -16 ± 2 kJ/mol

C1C[C:2]([OH:1])([PH2:3])S1>>C1C[C:2](=[O:1])S1.[PH3:3]
broken O1–H4, C2–P3; formed P3–H4
Ea = 228 ± 2 kJ/mol; reaction energy 2 ± 2 kJ/mol

P[C:2]1([OH:1])SC[CH2:3]1>>P[C:2](SC[CH3:3])=[O:1]
broken O1–H4, C2–C3; formed C3–H4
Ea = 344 ± 2 kJ/mol; reaction energy -65 ± 2 kJ/mol

CO[P:3](C)[CH:2](C)C=[CH2:1]>>CO[P:3](C)[CH2:1]/C=[CH:2]/C
broken C2–P3; formed C1–P3
Ea = 178 ± 2 kJ/mol; reaction energy -7 ± 2 kJ/mol

CO[P:3]([CH:2](C)C=[CH2:1])[CH3:4]>>C/[CH:2]=C/[CH3:1].CO[P:3]=[CH2:4]
broken C2–P3, C4–H5; formed C1–H5
Ea = 202 ± 2 kJ/mol; reaction energy 104 ± 2 kJ/mol

C=C[CH:1](C)[P:2](C)[O:3]C>>C=C/[C:1](C)=[P:2]/C.C[OH:3]
broken C1–H4, P2–O3; formed O3–H4
Ea = 279 ± 2 kJ/mol; reaction energy 130 ± 2 kJ/mol

C=CC(C)[P:1](C)[O:2][CH3:3]>>C=CC(C)[PH:1]C.[O:2]=[CH2:3]
broken P1–O2, C3–H4; formed P1–H4
Ea = 386 ± 2 kJ/mol; reaction energy 127 ± 2 kJ/mol

CC(P(C)O[CH3:3])[CH:2]=[CH2:1]>>C[C@@H]1P(C)O[CH2:3][C@H:2]1[CH3:1]
broken C3–H4; formed C1–H4, C2–C3
Ea = 386 ± 2 kJ/mol; reaction energy -90 ± 2 kJ/mol

CCC/[CH:1]=[CH:2]\N.O=[C:3]1[O:4][PH:5]1>>CCC[C@@H:1]1[C@H:2](N)[PH:5]1.O=[C:3]=[O:4]
broken C3–P5, O4–P5; formed C1–P5, C2–P5
Ea = 51 ± 3 kJ/mol; reaction energy -168 ± 3 kJ/mol

CCC/[CH:1]=C\[NH2:2].O1P[C:4]1=[O:3]>>CCC[C@H:1](C=[NH:2])[O:3][C@@H:4]1OP1
broken N2–H5; formed C1–O3, H5–C4
Ea = 226 ± 3 kJ/mol; reaction energy -7 ± 3 kJ/mol

OC1=[C:1]2[CH2:2][B:3]2[N:4]([F:5])C1>>OC(C/[N:4]=[B:3]/[F:5])=[C:1]=[CH2:2]
broken C1–B3, C2–B3, N4–F5; formed B3–F5
Ea = 141 ± 9 kJ/mol; reaction energy -409 ± 2 kJ/mol

FN1CC([OH:1])=[C:2]2CB12>>FN1CC(=[O:1])[CH:2]2CB12
broken O1–H3; formed C2–H3
Ea = 143 ± 2 kJ/mol; reaction energy -134 ± 2 kJ/mol

OC1=C2CB2[N:1]([F:2])[CH2:3]1>>OC1=C2CB2[N:1]=[CH:3]1.[FH:2]
broken N1–F2, C3–H4; formed F2–H4
Ea = 153 ± 2 kJ/mol; reaction energy -66 ± 2 kJ/mol

OC1=[C:1]2[CH2:2][B:3]2N(F)C1>>OC1=[C:1]=[CH:2][BH:3]N(F)C1
broken C1–B3, C2–H4; formed B3–H4
Ea = 171 ± 2 kJ/mol; reaction energy -93 ± 2 kJ/mol

O[C:1]1=[C:2]2C[B:3]2[N:4]([F:5])[CH2:6]1>>O[C:1]#[C:2]C[B:3]([N:4]=[CH2:6])[F:5]
broken C1–C6, C2–B3, N4–F5; formed B3–F5
Ea = 194 ± 2 kJ/mol; reaction energy -438 ± 2 kJ/mol